Isomers, calculated energies in kJ/mol (gas phase, no zero-point energy; best shapes found; ±3 kJ/mol)

CC(=O)ONC(=O)NOc1ccccc1 < CC(=O)ON/C(O)=N\Oc1ccccc1 < CC(=O)O/N=C(\[O-])[NH2+]Oc1ccccc1
0, 41, 123

C/N=C/[C@@H]1NCN[C@@]1(O)[SiH3] < C=N[C@@](O)([SiH3])[C@@H](N)/C=N/C < C=NC(O)([SiH3])/C(N)=C\NC
0, 27, 49

Cc1ccc(NC(=O)NCl)cc1 < Cc1ccc(/N=C(/O)NCl)cc1 < Cc1ccc([NH2+]/C([O-])=N/Cl)cc1 < CC1C=CC(=NC(=O)NCl)C=C1 < CC1=CC/C(=[NH+]\C([O-])=N\Cl)C=C1 < CC1=CC/C(=[NH+]/C([O-])=N/Cl)C=C1
0, 52, 99, 108, 167, 182

CC1=NC(=O)NCCC1 < C=CNC(=O)N=C(C)C < C=C(C)NC(=O)/N=C/C < C=CNC(=O)NC(=C)C
0, 43, 46, 56

CO[C@@H]1O/C(=N/O)C[C@@H]1C < CO/C=C/CCC(=O)NO < CO/C=C\CCC(=O)NO < C=CC(OC)OC(=C)NO
0, 31, 37, 164

COC(=S)CSC(=N)F < CO/C(S)=C/SC(=N)F < C=C(OC)SNC(F)=S
0, 62, 74